Lowest calculated barriers found (gas phase, no zero-point energy; products apart; closed-shell steps only; machine-learned potential)

reaction, barrier, reaction energy (kJ/mol)
OCCCCOCO>>C=O.OCCCCO,200 ± 1,+64 ± 1
OCCCCOCO>>C=CCCOCO.O,306 ± 1,+52 ± 1
OCCCCOCO>>C=CCCO.OCO,307 ± 1,+57 ± 1
OCCCCOCO>>C=O.CCCOCO,385 ± 1,+81 ± 1
C[C@@H]1CC[C@@H](C)C1(F)Cl>>CC1=C(F)C(C)CC1.Cl,234 ± 3,+75 ± 3
C[C@@H]1CC[C@@H](C)C1(F)Cl>>CC1=C(Cl)C(C)CC1.F,243 ± 3,+46 ± 3
C[C@@H]1CC[C@@H](C)C1(F)Cl>>C[C@@H]1CC[C@@](C)(Cl)[C@H]1F,265 ± 3,+4 ± 3
C[C@@H]1CC[C@@H](C)C1(F)Cl>>C[C@@H]1CC[C@H](Cl)[C@]1(C)F,302 ± 3,+7 ± 3
C[C@@H]1CC[C@@H](C)C1(F)Cl>>C[C@@H]1C[C@H]2[C@@H](C)[C@@]12Cl.F,382 ± 3,+183 ± 3
C[C@@H]1CC[C@@H](C)C1(F)Cl>>C/C=C(/F)C(C)CCCl,425 ± 3,+77 ± 3